Loss of propene: 4 computed examples (gas phase, electronic energies; products apart; closed-shell steps only; ±3 kJ/mol)

reaction energy in kJ/mol
CC(C)N(C#N)C(C)CN | C=CC.CC(CN)N=C=N | 105
CC(C)O/N=C/O | C=CC.O/C=N/O | 85
CC(=O)C(CF)C(=S)C(C)C | C=CC.CC(=O)C(C=S)CF | 127
CN=C=NNC(C)C | C=CC.CN=C=NN | 96